[1,5] shift of a group, calculated (gas phase, no zero-point energy; closed-shell steps only; machine-learned potential)

(barrier, reaction energy; kcal/mol)
- Cc1c[nH][pH]c1=O → C/C(C=N)=C1\OP1: 47 ± 1, 39 ± 1
- CC1=C(Br)C=CCN1N → CC1=NCC(N)C=C1Br: 40 ± 2, -26 ± 1
- CC#CC1=C(C)C1(C)C → CC(C)=C=C1C(C)=C1C: 97 ± 1, 6 ± 1
- C#CC1=C(C)C(=O)CS1 → C#CC(=S)/C(C)=C1\CO1: 63 ± 1, 53 ± 1
- C#CNC1=CN1 → N=C1C=C[C]N1: 20 ± 1, -69 ± 1
- C/C(C(S)=C=O)=C1\[C@H](C)[C@H]1N → C/C=C1\C(C)=C(S)C(=O)C1N: 25 ± 1, -49 ± 1
- CN/C=C(/C)C(C)=O → CO/C(C)=C(/C)C=N: 80 ± 1, 23 ± 1
- CC1=CC=COC1(C)C#N → CC1=C(C)OC(C#N)C=C1: 44 ± 1, 1 ± 1
- CC(=C=C=S)C1CN1N → CC1=C=C([S-])CC1N=[NH2+]: 44 ± 2, 15 ± 2
- F/C=C1\C=CNC1 → N=C/C=C1\CC1F: 62 ± 1, 30 ± 1